Calculated reaction path (gas phase, electronic energies; from a machine-learned potential, ±3 kJ/mol)

OCC1(O)C=CCPC1 → O.OCC1=CC=CPC1 (loss of water)

Reactant (Å):
O 1.0 -0.8 2.5
C 0.3 -1.3 1.4
C -0.2 -0.1 0.6
O -0.9 0.7 1.5
C -1.1 -0.6 -0.5
C -1.1 -0.2 -1.7
C -0.2 0.8 -2.3
P 0.7 1.9 -1.2
C 1.1 0.6 0.1
H 1.2 -1.5 3.2
H -0.6 -1.8 1.8
H 0.9 -2.0 0.8
H -0.4 0.8 2.3
H -1.8 -1.3 -0.1
H -1.8 -0.6 -2.4
H -0.7 1.5 -3.0
H 0.6 0.3 -3.0
H -0.4 2.5 -0.5
H 1.8 -0.1 -0.4
H 1.6 1.1 0.9

Transition state (Å), 249 kJ/mol above it:
O 0.3 -0.3 2.6
C -0.1 -1.2 1.6
C 0.0 -0.5 0.3
O -1.1 0.8 0.5
C -0.5 -1.2 -0.8
C -0.7 -0.4 -2.0
C -0.4 1.0 -2.0
P 1.2 1.6 -1.3
C 1.3 0.3 0.0
H 0.2 -0.6 3.5
H -1.1 -1.5 1.8
H 0.6 -2.0 1.6
H -0.6 1.5 1.0
H -1.0 -2.1 -0.7
H -1.3 -0.8 -2.8
H -1.0 1.1 -0.5
H -0.7 1.5 -2.9
H 0.7 2.6 -0.5
H 2.1 -0.5 -0.3
H 1.7 0.7 0.9

Product (Å), at 23 kJ/mol:
O 0.2 -0.1 2.4
C 0.2 -1.2 1.5
C 0.3 -0.6 0.1
O -2.2 1.4 1.5
C -0.6 -0.9 -0.8
C -0.6 -0.4 -2.2
C 0.2 0.7 -2.5
P 1.3 1.5 -1.4
C 1.6 0.1 -0.2
H 0.3 -0.4 3.3
H -0.7 -1.8 1.6
H 1.1 -1.8 1.7
H -1.4 1.0 1.9
H -1.5 -1.5 -0.5
H -1.3 -0.8 -2.9
H -2.0 1.4 0.6
H 0.1 1.1 -3.5
H 0.4 2.2 -0.7
H 2.3 -0.6 -0.7
H 2.0 0.5 0.7

Bond lengths, start to saddle to product (Å; atoms in order): C3-O4 1.43, 1.69, 3.52; C7-H16 1.09, 1.63, 3.85; O4-H16 4.58, 1.10, 0.96